Ring opening, calculated barrier and reaction energy (gas phase, electronic energies; closed-shell steps only; machine-learned potential)

barrier, reaction energy in kJ/mol
- CC1(C)C=CC=C=N1 → CC(C)=C/C=C\C#N: 42 ± 2, -197 ± 2
- CCC1=COC1(C)N(Br)C#N → CC/C(C=O)=C(/C)N(Br)C#N: 82 ± 3, -78 ± 3
- CCC(C=O)C1=C(O)C1 → C=C([C]O)C(C=O)CC: 130 ± 2, 56 ± 2
- O=C(F)/C(Cl)=C1\C2=CC21 → O=C(F)C(Cl)=C=C1C=C1: 138 ± 3, -57 ± 3
- CC1=CNN/C1=C/N → C/C(=C/[NH-])C(=N)C=[NH2+]: 144 ± 3, 37 ± 9
- CC(N)C1=NCC1=S → C=NC(=C=S)C(C)N: 145 ± 2, 18 ± 2
- CCC1=COC1(C)N(Br)C#N → CC/C(C=O)=C(\C)N(Br)C#N: 146 ± 3, -80 ± 3
- C1=CC2(C1)CCN2 → C=C/C=C1/CCN1: 162 ± 2, -63 ± 2
- S=C=C1C=C(Br)CO1 → C=C(Br)/C=C(\[O-])C#[S+]: 168 ± 9, 87 ± 9
- N[C@]1(F)N[C@H]1P → N/C(F)=[NH+]\[CH-]P: 181 ± 2, 103 ± 2
- CC[C@]1(C)C(C)=C[C@H]1O → CC/C(C)=C(C)\C=C/O: 185 ± 2, -34 ± 2
- C[C@H]1C[C@]2(Br)[C@H](S)N2S1 → CC1C[C-](Br)/[N+](=C\S)S1: 192 ± 3, 86 ± 3
- C[C@H](O)[C@@H]1CSC1=O → C[C@H](O)[C@@H](C#[O+])C[S-]: 274 ± 2, 254 ± 9